Lowest calculated barriers found (electronic energies, gas phase; reactants and products apart; closed-shell steps only; from a machine-learned potential)

From CC(N)N=C=N.O=C(F)N1CS1
  CC(N=C=N)NC(=O)N1CS1.F   barrier 0.93 ± 0.04 eV; ΔE = -0.62 ± 0.04 eV
  CC(N)NC#N.O=C(F)N1CS1   barrier 2.01 ± 0.04 eV; ΔE = -0.18 ± 0.04 eV  (hydrogen shift, carried by another molecule)
From COCO[N+](=O)/C=C/[Si](C)(C)C
  C[O+]1CO[N+]([O-])=CC1[Si](C)(C)C   barrier 0.97 ± 0.04 eV; ΔE = 0.71 ± 0.04 eV  (ring closure (ring of 6))
  COCO[N+](O)=C=C[Si](C)(C)C   barrier 3.46 ± 0.04 eV; ΔE = 0.58 ± 0.04 eV  ([1,3] hydrogen shift)
From CC(=N)C1=NCOC(C)C1
  C=NC(=C)C(C)=N.CC=O   barrier 2.34 ± 0.03 eV; ΔE = 1.50 ± 0.03 eV  (retro-[4+2] cycloaddition)
  C=C([NH-])C1=[NH+]COC(C)C1   barrier 2.49 ± 0.03 eV; ΔE = 2.21 ± 0.03 eV  ([1,4] hydrogen shift)
  C/C=C/C(=N\CO)C(C)=N   barrier 3.09 ± 0.03 eV; ΔE = 0.79 ± 0.03 eV
  C/C=C\C(=N/CO)C(C)=N   barrier 3.20 ± 0.03 eV; ΔE = 0.83 ± 0.03 eV
  C=CC/C(=N\CO)C(C)=N   barrier 3.35 ± 0.03 eV; ΔE = 0.88 ± 0.03 eV
From NO[C@@H]1[C@H]2SC[C@@]12C(=O)F
  O[C@]1(F)NO[C@@H]2[C@H]3SC[C@@]231   barrier 1.93 ± 0.03 eV; ΔE = 0.18 ± 0.03 eV
  NOC1C=C(C(=O)F)CS1   barrier 2.09 ± 0.09 eV; ΔE = -1.33 ± 0.03 eV
  NOC1[C]SC/C1=C(/O)F   barrier 2.93 ± 0.03 eV; ΔE = 1.44 ± 0.03 eV
From CC#CNF.CC(=C=O)CO
  CC(=C=N)C(C)(CO)C(=O)F   barrier 0.66 ± 0.04 eV; ΔE = -4.50 ± 0.03 eV
  CC(=C=NF)C(=O)C(C)CO   barrier 1.01 ± 0.03 eV; ΔE = -2.10 ± 0.03 eV  (addition)
  CC(=C=NF)C(C)(C=O)CO   barrier 1.66 ± 0.03 eV; ΔE = -1.75 ± 0.03 eV  (addition)
  C=C=C(NF)C(C)(C=O)CO   barrier 1.85 ± 0.03 eV; ΔE = -1.31 ± 0.03 eV  (addition)
From CN1CNNC1(C)C
  C=NNC(C)(C)NC   barrier 2.71 ± 0.02 eV; ΔE = 0.17 ± 0.02 eV
  C=C(C)NNCNC   barrier 3.02 ± 0.03 eV; ΔE = 0.60 ± 0.02 eV
  CN(C)C(C)(C)N=N   barrier 3.16 ± 0.09 eV; ΔE = 0.52 ± 0.02 eV
  CN1[CH-]N[NH2+]C1(C)C   barrier 3.55 ± 0.02 eV; ΔE = 3.27 ± 0.02 eV  (hydrogen shift)
From C=CSC/N=C/S
  C=NC(S)CC=S   barrier 1.15 ± 0.02 eV; ΔE = 0.08 ± 0.02 eV  ([3,3] sigmatropic shift)
  C=CSCNC=S   barrier 1.22 ± 0.02 eV; ΔE = -0.50 ± 0.02 eV  ([1,3] hydrogen shift)
  C=C=S.C=NCS   barrier 2.15 ± 0.02 eV; ΔE = 1.20 ± 0.02 eV
  SC1CCSC=N1   barrier 2.69 ± 0.02 eV; ΔE = -1.04 ± 0.02 eV
From CC(=O)[C@@]1(CBr)CN[C@@]1(C)Br
  Br.CC(=O)C1(CBr)CN=C1C   barrier 0.87 ± 0.04 eV; ΔE = 0.73 ± 0.04 eV  (loss of hydrogen bromide)
  C/C(Br)=N\C/C(CBr)=C(/C)O   barrier 1.69 ± 0.03 eV; ΔE = 0.07 ± 0.03 eV
From C1[SiH2]NC2=C1C2
  C=C1[C]N[SiH2]C1   barrier 0.35 ± 0.02 eV; ΔE = -0.85 ± 0.02 eV  (ring opening)
  C1[SiH]=[NH+][C-]2CC12   barrier 2.41 ± 0.03 eV; ΔE = 0.51 ± 0.02 eV  (hydrogen shift)
  C=C1C=N[SiH2]C1   barrier 2.89 ± 0.02 eV; ΔE = -2.26 ± 0.02 eV
  C=C1C=C1N[SiH3]   barrier 3.07 ± 0.02 eV; ΔE = 0.09 ± 0.02 eV
  N=C1C=C1C[SiH3]   barrier 3.16 ± 0.02 eV; ΔE = 0.38 ± 0.02 eV
From CCCC(O)(Cl)CCl
  CCCC(=O)CCl.Cl   barrier 1.46 ± 0.02 eV; ΔE = 0.48 ± 0.02 eV  (loss of hydrogen chloride)
  CC/C=C(\O)CCl.Cl   barrier 1.70 ± 0.02 eV; ΔE = 0.82 ± 0.02 eV  (loss of hydrogen chloride)
  CCC/C(O)=C/Cl.Cl   barrier 1.72 ± 0.02 eV; ΔE = 0.78 ± 0.02 eV  (loss of hydrogen chloride)
  CCC(O)(CCl)CCl   barrier 2.95 ± 0.02 eV; ΔE = 0.08 ± 0.02 eV
  CC/C=C(/Cl)CCl.O   barrier 3.50 ± 0.02 eV; ΔE = 0.85 ± 0.02 eV  (loss of water)
  CC/C=C(\Cl)CCl.O   barrier 3.50 ± 0.02 eV; ΔE = 0.78 ± 0.02 eV  (loss of water)
  CCCC(=O)Cl.CCl   barrier 3.94 ± 0.02 eV; ΔE = 0.36 ± 0.02 eV  (loss of chloromethane)
  CCC.O=C(Cl)CCl   barrier 3.94 ± 0.02 eV; ΔE = 0.57 ± 0.02 eV
From C=C(S)O/C=C\C
  C=C=S.CCC=O   barrier 1.43 ± 0.02 eV; ΔE = 0.34 ± 0.02 eV
  C/C=C\O.C=C=S   barrier 1.81 ± 0.02 eV; ΔE = 0.71 ± 0.02 eV
  C/C=C\OC(C)=S   barrier 2.00 ± 0.02 eV; ΔE = -0.68 ± 0.02 eV  ([1,3] hydrogen shift)
  C#CS.CCC=O   barrier 2.63 ± 0.02 eV; ΔE = 1.02 ± 0.02 eV
From C=C(Cl)OC#COCC
  C=C.C=C(Cl)OC=C=O   barrier 1.46 ± 0.03 eV; ΔE = -0.54 ± 0.03 eV  (loss of ethylene)
  C#CCl.CCOC=C=O   barrier 2.17 ± 0.03 eV; ΔE = 0.28 ± 0.03 eV
  C=C.C=C(Cl)OC#CO   barrier 2.82 ± 0.03 eV; ΔE = 0.84 ± 0.03 eV  (loss of ethylene)
  C#COC#COCC.Cl   barrier 3.34 ± 0.03 eV; ΔE = 1.95 ± 0.03 eV  (loss of hydrogen chloride)